[R]C1=CCC1 with formic acid (addition): calculated barriers against R (gas phase, no zero-point energy; relative to separate molecules; lowest routes found)

R = cyclopropyl: C1=C(C2CC2)CC1.O=CO → O=CO[C@H]1CC[C@@H]1C1CC1

| R | barrier (kcal/mol) | reaction energy (kcal/mol) |
|---|---|---|
| trifluoromethyl | 32.3 ± 0.8 | -23.2 ± 0.8 |
| cyclopropyl | 35.8 ± 0.4 | -18.9 ± 0.4 |
| chloro | 36.9 ± 0.6 | -20.5 ± 0.6 |
| difluoromethyl | 33.3 ± 0.7 | -23.8 ± 0.7 |
| cyano | 33.0 ± 0.6 | -19.1 ± 0.6 |
| tert-butyl | 34.5 ± 0.5 | -19.7 ± 0.4 |
| bromo | 35.7 ± 0.6 | -21.1 ± 0.6 |
| H | 32.9 ± 0.3 | -22.2 ± 0.3 |
| acetyl | 31.2 ± 0.4 | -19.8 ± 0.4 |
| allyl | 36.0 ± 0.4 | -20.4 ± 0.4 |
| 2-thienyl | 37.1 ± 0.8 | -16.3 ± 0.8 |